Calculated reactions (gas phase, electronic energies; ±2 kcal/mol)

CC(/N=C\N=[O:2])=[C:1](\C)F → CC1=NC=N[O:2][C:1]1(C)F (ring closure (ring of 6)): formed C1-O2; barrier 20.9 kcal/mol